Computed reactant, transition state and product (electronic energies, gas phase; ±0.03 eV)

N=N/C(=C/N)CN → N#N.N/C=C\CN (loss of nitrogen)

Reactant (Å):
N -2.79 0.21 0.93
N -1.79 -0.55 0.88
C -0.61 -0.13 0.21
C -0.19 1.15 0.31
N 0.93 1.66 -0.30
C 0.14 -1.22 -0.48
N 1.58 -1.16 -0.20
H -2.61 1.07 0.36
H -0.77 1.86 0.90
H 1.61 0.95 -0.54
H 1.33 2.47 0.14
H 0.02 -1.12 -1.56
H -0.32 -2.17 -0.18
H 1.75 -1.37 0.78
H 2.07 -1.87 -0.73

Transition state (Å), 3.02 eV above it:
N -1.46 1.66 2.16
N -1.95 0.63 2.18
C -0.57 -0.24 0.52
C -0.46 0.93 -0.17
N 0.66 1.38 -0.90
C 0.28 -1.43 0.35
N 0.98 -1.55 -0.94
H -0.63 1.62 1.16
H -1.37 1.50 -0.33
H 0.41 1.97 -1.68
H 1.24 0.61 -1.19
H 1.04 -1.39 1.14
H -0.33 -2.31 0.58
H 1.60 -2.35 -0.93
H 0.30 -1.72 -1.68

Product (Å), at -2.37 eV:
N -2.62 2.15 2.33
N -3.14 1.26 2.68
C -0.52 -0.23 0.21
C -0.02 1.01 0.06
N 1.29 1.29 -0.29
C 0.30 -1.47 -0.02
N 0.99 -1.43 -1.32
H -0.65 1.86 0.27
H -1.54 -0.34 0.54
H 1.43 2.21 -0.67
H 1.72 0.56 -0.83
H 1.08 -1.55 0.75
H -0.34 -2.35 0.09
H 1.50 -2.29 -1.47
H 0.30 -1.37 -2.06

Bond lengths, start to saddle to product (Å; atoms in order): N1–H8 1.04, 1.30, 2.86; N2–C3 1.42, 2.33, 3.90; C4–H9 1.08, 1.09, 2.08; C3–H9 2.10, 2.10, 1.08; C4–H8 2.42, 1.50, 1.08


CC1=C(C)N(C)PC1C → [CH2-]C1=C(C)C(C)P[NH+]1C ([1,3] hydrogen shift)

Reactant (Å):
C 1.09 -1.91 -0.16
C 0.31 -0.64 -0.19
C 0.36 0.35 0.72
C 1.22 0.43 1.94
N -0.52 1.45 0.49
C 0.03 2.79 0.62
P -1.59 1.10 -0.81
C -0.61 -0.37 -1.37
C -1.50 -1.54 -1.76
H 0.43 -2.78 -0.13
H 1.76 -1.97 0.69
H 1.70 -2.00 -1.07
H 0.61 0.66 2.81
H 1.74 -0.50 2.11
H 1.97 1.22 1.84
H -0.75 3.51 0.38
H 0.88 2.97 -0.04
H 0.35 2.97 1.65
H -2.52 0.31 -0.09
H 0.00 -0.10 -2.24
H -2.18 -1.27 -2.57
H -0.91 -2.39 -2.10
H -2.10 -1.87 -0.91

Transition state (Å), 3.16 eV above it:
C 1.29 -1.84 -0.28
C 0.44 -0.61 -0.21
C 0.47 0.26 0.81
C 0.80 0.30 2.22
N -0.44 1.43 0.65
C 0.27 2.70 0.41
P -1.64 1.03 -0.60
C -0.57 -0.32 -1.30
C -1.41 -1.53 -1.71
H 0.69 -2.75 -0.22
H 2.00 -1.84 0.54
H 1.84 -1.88 -1.22
H -0.54 1.20 1.85
H 1.09 -0.64 2.69
H 1.46 1.12 2.52
H -0.45 3.51 0.34
H 0.85 2.64 -0.51
H 0.94 2.88 1.25
H -2.38 0.16 0.24
H -0.08 0.08 -2.20
H -2.20 -1.24 -2.41
H -0.79 -2.28 -2.20
H -1.87 -1.98 -0.83

Product (Å), at 2.39 eV:
C 1.73 -1.43 -0.99
C 0.64 -0.47 -0.63
C 0.61 0.14 0.62
C 1.32 -0.02 1.77
N -0.50 1.16 0.63
C -0.07 2.49 1.13
P -1.05 1.27 -1.13
C -0.67 -0.50 -1.37
C -1.71 -1.52 -0.90
H 1.54 -2.45 -0.63
H 2.68 -1.11 -0.54
H 1.87 -1.49 -2.07
H -1.24 0.81 1.24
H 2.00 -0.86 1.86
H 1.33 0.71 2.56
H -0.89 3.19 1.00
H 0.78 2.80 0.54
H 0.19 2.41 2.18
H -2.41 1.24 -0.69
H -0.48 -0.63 -2.44
H -2.64 -1.44 -1.46
H -1.31 -2.53 -1.02
H -1.93 -1.37 0.16

Changing bonds at start, saddle and product (Å; atoms numbered as listed): C4–H13 1.09, 1.66, 2.74; N5–H13 2.70, 1.22, 1.02